Computed activation energies (electronic energies, gas phase; from a machine-learned potential, ±0.5 kcal/mol)

{
 "reactant": "N[C@H]1SC[C@@H]1F",
 "reactions_kcal_mol": [
  {
   "product": "N[C@H](F)[C@H]1CS1",
   "barrier": 41.2
  },
  {
   "product": "N/C=C(\\F)CS",
   "barrier": 55.0
  },
  {
   "product": "C=CF.NC=S",
   "barrier": 64.2,
   "type": "retro-[2+2] cycloaddition"
  },
  {
   "product": "F.NC1=CCS1",
   "barrier": 72.6,
   "type": "loss of hydrogen fluoride"
  },
  {
   "product": "F.NC1C=CS1",
   "barrier": 72.7,
   "type": "loss of hydrogen fluoride"
  }
 ]
}